[1,3] shift of a group, calculated barrier and reaction energy (electronic energies, gas phase; closed-shell steps only)

barrier, reaction energy in eV
C#CON=C=C=S | O=C=CN=C=C=S | 0.04 ± 0.02 | -2.94 ± 0.09
C=CCC(C)([BH2-]C)C#[O+] | BC(C)(CC=C)C(C)=O | 0.94 ± 0.03 | -0.58 ± 0.03
C#CCC(=O)NCCl | C#CCC([O-])(Cl)[NH+]=C | 1.92 ± 0.02 | +1.66 ± 0.02
OC1=CCCN1O | OC1=NCCC1O | 1.96 ± 0.09 | -1.89 ± 0.02
BC1=N[C@@H](O)[C@@H]2O[C@H]12 | BC1=CO[C@H]2[C@H](O)N12 | 2.14 ± 0.09 | +0.01 ± 0.02
CC(N)(N)C#CC(F)C=S | CC(N)=C=C(N)C(F)C=S | 2.26 ± 0.03 | -0.36 ± 0.03
N/C(O)=C(\Br)C#CF | NC(O)=C=C=C(F)Br | 2.74 ± 0.03 | +0.10 ± 0.02
CC1CN(C=N)C1(C)C | CC1CN=CNC1(C)C | 2.76 ± 0.09 | -0.86 ± 0.03
CP(C)c1cc(=O)[nH]c(=O)[nH]1 | CP(C)c1cc(=O)oc(=N)[nH]1 | 3.08 ± 0.03 | +1.17 ± 0.03
CC(Br)=C=C(O)O | CC(O)(Br)C#CO | 3.12 ± 0.02 | +0.54 ± 0.02
CCCNC(C)=O | CCCOC(C)=N | 3.13 ± 0.02 | +0.67 ± 0.02
CC(=O)NCC(C)(C)C | CC(=N)OCC(C)(C)C | 3.16 ± 0.03 | +0.68 ± 0.03
CNC(=O)CP(C)C | COC(=N)CP(C)C | 3.20 ± 0.02 | +0.72 ± 0.02
CC(=O)NCC(F)F | CC(=N)OCC(F)F | 3.24 ± 0.02 | +0.78 ± 0.02
COCCNC(C)=O | COCCOC(C)=N | 3.24 ± 0.02 | +0.78 ± 0.02